Lowest calculated barriers found (gas phase, electronic energies; products apart; closed-shell steps only)

Start: OC1OC12CC2
  O=C1CCC1O   energy change -31.9 ± 0.2 kcal/mol; activation energy 32.5 ± 0.2 kcal/mol
  CCC(=O)C=O   energy change -42.5 ± 0.2 kcal/mol; activation energy 37.9 ± 0.4 kcal/mol
  O=C(O)C1CC1   energy change -52.2 ± 0.2 kcal/mol; activation energy 65.8 ± 2.0 kcal/mol
  OC(O)C1=CC1   energy change 5.9 ± 0.2 kcal/mol; activation energy 72.6 ± 0.3 kcal/mol
  O=C1OC12CC2.[H][H]   energy change 22.8 ± 0.2 kcal/mol; activation energy 91.9 ± 0.3 kcal/mol  (loss of hydrogen)

---

Start: CC1OCCC(=O)/C1=C/O
  C.O=CC1=COCCC1=O   energy change 5.4 ± 0.4 kcal/mol; activation energy 54.4 ± 0.4 kcal/mol  (loss of methane)
  C[C@@H]1OCCC(=O)[C@@H]1C=O   energy change -3.3 ± 0.4 kcal/mol; activation energy 62.8 ± 0.4 kcal/mol  ([1,3] hydrogen shift)
  C=CC(=O)/C(=C/O)C(C)O   energy change 10.1 ± 0.4 kcal/mol; activation energy 64.2 ± 0.4 kcal/mol
  C/C=C(/CO)C(=O)CC=O   energy change 9.9 ± 0.4 kcal/mol; activation energy 65.3 ± 0.5 kcal/mol
  CC1OCC=C(O)/C1=C/O   energy change 10.6 ± 0.4 kcal/mol; activation energy 67.9 ± 0.4 kcal/mol  ([1,3] hydrogen shift)
  C/C=C(\CO)C(=O)CC=O   energy change 6.5 ± 0.5 kcal/mol; activation energy 68.5 ± 0.5 kcal/mol
  C=COC(C)/C(C=O)=C\O   energy change 20.3 ± 0.4 kcal/mol; activation energy 78.8 ± 0.5 kcal/mol

---

Start: c1ccc(Oc2ccon2)cc1
  Oc1ccon1.c1ccccc#1   energy change 74.2 ± 0.9 kcal/mol; activation energy 95.1 ± 0.9 kcal/mol
  C1=C2Oc3ccccc3N2OC1   energy change 25.4 ± 0.8 kcal/mol; activation energy 97.0 ± 0.8 kcal/mol